Calculated reactions (electronic energies, gas phase; relative to separate molecules; closed-shell steps only)

From CNC1(S)C=CN(C)O1

| product | barrier (kcal/mol) |
|---|---|
| C/[NH+]=c1\ccn(C)o1.[SH-] | 19.0 ± 0.7 |
| C/[NH+]=C(S)/C=C\N(C)[O-] | 21.3 ± 0.7 |
| C=N.CN1CC=C(S)O1 | 52.0 ± 0.6 |

From C=CC#C/C(=C/F)SC

| product | barrier (kcal/mol) |
|---|---|
| C=CC=C=C=CF.C=S | 53.6 ± 0.6 |
| CSCC=C=C=C=CF | 67.9 ± 0.6 |
| C=C=C=C=C(CF)SC | 70.7 ± 0.6 |
| CSC(=C=C1C=C1)CF | 85.6 ± 0.6 |

From NCCCNP

| product | barrier (kcal/mol) |
|---|---|
| C=CCNP.N | 71.4 ± 0.4 |
| C=[NH+][PH-].CCN | 75.4 ± 0.4 |
| C=CCN.NP | 76.5 ± 0.4 |
| C=CNP.CN | 86.2 ± 2.0 |
| C=N.CCNP | 107.0 ± 0.4 |
| N=CCCNP.[H][H] | 107.3 ± 0.5 |
| CC(CN)NP | 108.6 ± 0.5 |

From C[C@]1(F)N[C@H](C[SiH3])[C@H]1N

| product | barrier (kcal/mol) |
|---|---|
| C=C1N[C@H](C[SiH3])[C@H]1N.F | 36.2 ± 0.6 |
| CC1=N[C@H](C[SiH3])[C@H]1N.F | 41.0 ± 0.6 |
| C[C@]1(F)N[C-](C[SiH3])[C@H]1[NH3+] | 75.6 ± 0.7 |
| C/C(F)=C/N.N=CC[SiH3] | 78.0 ± 2.1 |

From BNC(C)C(=C)OP

| product | barrier (kcal/mol) |
|---|---|
| BNC(C)C(=O)CP | 44.7 ± 0.6 |
| C[C@H]1NBC[C@H]1OP | 45.9 ± 0.6 |
| BNC(C)C#C.OP | 81.2 ± 0.6 |
| BNC(C)=C=C.OP | 82.8 ± 0.6 |

From C=C(O)N=C=N.SC1CN=CO1

| product | barrier (kcal/mol) |
|---|---|
| C=C(O)[N-]C(=N)[N+]1=COC(S)C1 | 15.6 ± 0.8 |
| N=C1N=C(O)CN2C[C@H](S)O[C@H]12 | 35.7 ± 0.8 |
| C=C(O)/N=C(/N)[C@H]1N=C[C@H](S)O1 | 47.4 ± 0.8 |
| C/C(O)=N\C(=N)[C@H]1N=CO[C@@H]1S | 49.8 ± 0.8 |

From C=C(Cl)[C@]1(C)SC[C@H]1C

| product | barrier (kcal/mol) |
|---|---|
| C=C(Cl)C(=C)C(C)CS | 46.6 ± 2.1 |
| C/C(Cl)=C(/C)C(C)C=S | 50.2 ± 2.1 |
| C=C(Cl)C(C)=S.C=CC | 59.4 ± 2.1 |
| C#C[C@]1(C)SC[C@H]1C.Cl | 71.5 ± 0.6 |

From N/C(F)=C(\O)C(O)(P)CO

| product | barrier (kcal/mol) |
|---|---|
| N/C(F)=C(\O)C(=P)CO.O | 52.9 ± 0.7 |
| F.N=C=C(O)C(O)(P)CO | 60.9 ± 0.7 |
| N/C(F)=C(\O)C(=O)CO.P | 60.9 ± 2.1 |
| N[C@H](F)[C@]1(O)O[C@]1(P)CO | 65.4 ± 0.7 |
| C=O.N/C(F)=C(\O)C(O)P | 98.4 ± 0.7 |
| NC(F)=C=O.OCC(O)P | 105.5 ± 0.7 |

From CC[C@H]1CC=CO[C@]1(F)NN

| product | barrier (kcal/mol) |
|---|---|
| CCC(CCC=O)/C(F)=N/N | 45.2 ± 0.8 |
| C=CC=O.CC/C=C(\F)NN | 51.3 ± 0.8 |
| CCC(C/C=C\O)/C(F)=N/N | 55.4 ± 0.8 |
| CC/C(CCC=O)=C(/F)NN | 77.4 ± 0.8 |

From CC(F)O/N=C/F

| product | barrier (kcal/mol) |
|---|---|
| C=CO/N=C/F.F | 56.4 ± 0.5 |
| CC(F)[OH+]/N=[C-]/F | 67.5 ± 0.5 |
| C=CF.O=NCF | 72.0 ± 0.5 |

From C#COC1CN1O

| product | barrier (kcal/mol) |
|---|---|
| O=C=CC/C=N\O | 39.5 ± 0.5 |
| C=CN(O)C=C=O | 42.8 ± 2.1 |
| C=C1OC2CN2O1 | 54.7 ± 0.5 |
| C#CO/C(C)=N\O | 55.4 ± 0.5 |
| C#COC1C=N1.O | 65.8 ± 0.6 |
| C#COC1=NC1.O | 72.4 ± 0.5 |

From C#CC1(C(O)=C=C)CC1

| product | barrier (kcal/mol) |
|---|---|
| C#CC1(C(=O)C=C)CC1 | 44.6 ± 0.4 |
| C#C/C(O)=C(/C#C)CC | 49.1 ± 2.0 |